COCN=C=O with 16 partners: lowest calculated barriers found (electronic energies, gas phase; relative to separate molecules; closed-shell steps only; from a machine-learned potential, ±0.6 kcal/mol)

| partner | products | barrier (kcal/mol) | reaction energy (kcal/mol) |
|---|---|---|---|
| hydroxyborane | COCN(BO)C=O | 13.4 | -48.5 |
| vinyl alcohol | COCNC(=O)CC=O | 21.3 | -27.7 |
| hydrogen bromide | COC/N=C(/O)Br | 24.9 | 2.3 |
| phosphaethene | C=NC(=O)CPOC | 27.6 | -26.9 |
| boron trifluoride | COC/N=C(\F)OB(F)F | 29.2 | 15.2 |
| hydrogen fluoride | COCNC(=O)F | 29.8 | -18.6 |
| ethanol | CCOC(=O)NCOC | 30.1 | -28.2 |
| hydrazoic acid | COCNC(=O)N=[N+]=[N-] | 30.3 | -19.2 |
| formonitrile oxide | COC/N=c1/ocno1 | 30.6 | -24.5 |
| dimethylamine | COC/N=C(/O)N(C)C | 31.2 | -5.2 |
| hydrazine | COC/N=C(/O)NN | 33.3 | -9.0 |
| 2-methoxybutadiene | C=CC(CC(=O)/N=C\OC)OC | 35.4 | -8.2 |
| phenol | COC/N=C(/O)C1C=CC=CC1=O | 36.7 | 16.2 |
| methanol | COC/N=C(/O)OC | 41.5 | -5.0 |
| furan | CO/C=N\C(=O)C1C=COC1 | 44.5 | -3.2 |
| trimethylphosphine | COC/N=C(/O)CP(C)C | 80.4 | -4.8 |